Calculated reactions, lowest barriers found (gas phase, no zero-point energy; reactants and products apart; ±1.1 kcal/mol)

reactant: CC(C=N)C=N.O=C(F)C(=O)C1=NOS1
product: C[C@H](C=N)/C=N/[C@@](O)(C(=O)F)C1=NOS1
barrier: 24.5 kcal/mol
reaction energy: -15.4 kcal/mol

reactant: CC(C=N)C=N.O=C(F)C(=O)C1=NOS1
product: C[C@H](C=N)/C=N/[C@@](O)(F)C(=O)C1=NOS1
barrier: 29.2 kcal/mol
reaction energy: -13.6 kcal/mol

reactant: CC(C=N)C=N.O=C(F)C(=O)C1=NOS1
product: C1=NOS1.CC(C=N)/C=N/C(=O)C(=O)F
barrier: 47.1 kcal/mol
reaction energy: -2.5 kcal/mol